Computed reactions, easiest found (electronic energies, gas phase; reactants and products apart; closed-shell steps only)

From C[C@@H](F)[C@@]1(Cl)C=NN1
→ CC(F)/C(Cl)=C\N=N: barrier 29.1 ± 0.6 kcal/mol, reaction energy -8.0 ± 0.6 kcal/mol  (ring opening)
→ CC(F)/C(Cl)=C/N=N: barrier 36.3 ± 0.6 kcal/mol, reaction energy -7.5 ± 0.6 kcal/mol  (ring opening)
→ C#N.CC(F)C(=N)Cl: barrier 38.9 ± 2.1 kcal/mol, reaction energy -26.7 ± 0.6 kcal/mol  (retro-[2+2] cycloaddition)
→ CC(F)C1=CN=N1.Cl: barrier 55.9 ± 0.6 kcal/mol, reaction energy 50.9 ± 0.6 kcal/mol  (loss of hydrogen chloride)
→ C/C(F)=C1/C=NN1.Cl: barrier 62.1 ± 0.6 kcal/mol, reaction energy 17.3 ± 0.6 kcal/mol  (loss of hydrogen chloride)
→ C=CC1(Cl)C=NN1.F: barrier 64.2 ± 0.6 kcal/mol, reaction energy 15.8 ± 0.6 kcal/mol  (loss of hydrogen fluoride)
→ C=CF.ClC1=CNN1: barrier 65.9 ± 0.6 kcal/mol, reaction energy 37.7 ± 0.6 kcal/mol

* * *

From FC12CC=C(COCO1)C2
→ C=C1CCC(F)(OC=O)C1: barrier 35.4 ± 0.7 kcal/mol, reaction energy -33.0 ± 0.7 kcal/mol
→ OCOCC1=CC=C(F)C1: barrier 68.2 ± 0.7 kcal/mol, reaction energy -4.3 ± 0.7 kcal/mol
→ C=C1C=CC(F)(OCO)C1: barrier 69.0 ± 0.7 kcal/mol, reaction energy -15.1 ± 0.7 kcal/mol
→ F[C@@]12C[C@]3(COCO1)C[C@@H]32: barrier 74.3 ± 2.1 kcal/mol, reaction energy 21.7 ± 0.7 kcal/mol
→ OCOCC1=CCC(F)=C1: barrier 77.1 ± 2.1 kcal/mol, reaction energy -4.4 ± 0.7 kcal/mol

* * *

From C=C1BC(F)N1C
→ C=C1C(F)BN1C: barrier 31.6 ± 0.5 kcal/mol, reaction energy -32.6 ± 0.5 kcal/mol
→ C/N=C1\CBC1F: barrier 44.9 ± 0.5 kcal/mol, reaction energy 0.9 ± 0.5 kcal/mol

* * *

From CCC#C[C@@H](O)[C@@](C)(O)F
→ CC(=O)F.CCC=C=CO: barrier 45.5 ± 0.7 kcal/mol, reaction energy 9.7 ± 0.7 kcal/mol
→ CCC#CC(O)C(C)=O.F: barrier 46.3 ± 0.7 kcal/mol, reaction energy 11.6 ± 0.7 kcal/mol  (loss of hydrogen fluoride)
→ C=C(O)C(O)C#CCC.F: barrier 47.8 ± 0.7 kcal/mol, reaction energy 24.8 ± 0.7 kcal/mol  (loss of hydrogen fluoride)
→ CC/C(F)=C1\[C@@H](O)[C@@]1(C)O: barrier 61.4 ± 0.7 kcal/mol, reaction energy 18.4 ± 0.7 kcal/mol
→ CC/C=C1/O[C@H]1[C@@](C)(O)F: barrier 73.6 ± 0.7 kcal/mol, reaction energy 9.3 ± 0.7 kcal/mol
→ CC/C=C1/O[C@@](C)(F)[C@@H]1O: barrier 79.5 ± 0.8 kcal/mol, reaction energy -2.5 ± 0.7 kcal/mol
→ CC(=O)F.CCC#CCO: barrier 84.9 ± 0.7 kcal/mol, reaction energy 10.8 ± 0.7 kcal/mol
→ C#CCC.CC(O)(F)C=O: barrier 87.8 ± 0.7 kcal/mol, reaction energy 20.5 ± 0.7 kcal/mol

* * *

From COC1(C)C(C)=C1CN
→ C=O.CC1=C(C)C1CN: barrier 44.8 ± 0.7 kcal/mol, reaction energy 14.4 ± 0.6 kcal/mol  (loss of formaldehyde)
→ CC1=C(C)C1=CN.CO: barrier 58.5 ± 0.6 kcal/mol, reaction energy 22.4 ± 0.6 kcal/mol  (loss of methanol)
→ C.COC1=C(C)C/1=C/N: barrier 89.2 ± 0.7 kcal/mol, reaction energy 27.8 ± 0.6 kcal/mol  (loss of methane)
→ C.C=C1C(CN)=C1OC: barrier 91.9 ± 0.7 kcal/mol, reaction energy 27.8 ± 0.6 kcal/mol  (loss of methane)

* * *

From CCCC[C@@H](C)[C@@H](C=N)CC
→ C=C.CCCCC(C)/C=C\N: barrier 63.2 ± 0.8 kcal/mol, reaction energy 25.7 ± 0.8 kcal/mol  (loss of ethylene)

* * *

From CC1CCCC12OCO2
→ C=O.CC1CCCC1=O: barrier 38.4 ± 0.4 kcal/mol, reaction energy -2.7 ± 0.4 kcal/mol  (retro-[2+2] cycloaddition)

* * *

From BC1OC1=O
→ O=C[BH2-]C#[O+]: barrier 22.7 ± 0.4 kcal/mol, reaction energy -28.8 ± 0.4 kcal/mol
→ B=C.O=C=O: barrier 23.6 ± 0.4 kcal/mol, reaction energy -18.9 ± 0.4 kcal/mol  (loss of carbon dioxide)
→ BC=O.[C-]#[O+]: barrier 35.2 ± 0.4 kcal/mol, reaction energy -2.4 ± 0.3 kcal/mol  (retro-[2+1] cycloaddition)

* * *

From C=C1CC(=O)PC1=O
→ C=C1CC(O)=PC1=O: barrier 50.3 ± 0.6 kcal/mol, reaction energy -2.4 ± 0.6 kcal/mol  ([1,3] hydrogen shift)
→ C=C1CC(=O)P=C1O: barrier 51.5 ± 0.6 kcal/mol, reaction energy -4.5 ± 0.6 kcal/mol  ([1,3] hydrogen shift)
→ O=C=C1COC(=P)C1: barrier 60.2 ± 0.6 kcal/mol, reaction energy 24.3 ± 0.6 kcal/mol  ([3,3] sigmatropic shift)
→ C=C(C=C=O)C(=O)P: barrier 66.4 ± 0.6 kcal/mol, reaction energy 16.1 ± 0.6 kcal/mol
→ C=C(C)C(=O)P=C=O: barrier 71.0 ± 0.6 kcal/mol, reaction energy 1.9 ± 0.6 kcal/mol

* * *

From CNC#CNO.O=CC(O)(O)S
→ CN=C=C(NO)C(O)C(O)(O)S: barrier 15.7 ± 0.8 kcal/mol, reaction energy -35.1 ± 0.8 kcal/mol  (addition)
→ CN=C=CNO.O=CC(O)(O)S: barrier 16.5 ± 0.9 kcal/mol, reaction energy -14.4 ± 0.8 kcal/mol

* * *

From F[C@@]12CNS[C@]1(Cl)O2
→ O=C(Cl)C1(F)CNS1: barrier 38.6 ± 0.6 kcal/mol, reaction energy -7.2 ± 0.6 kcal/mol
→ O=C1SNCC1(F)Cl: barrier 47.3 ± 0.6 kcal/mol, reaction energy -26.1 ± 0.6 kcal/mol
→ C=N.O=C(F)C(=S)Cl: barrier 51.4 ± 2.1 kcal/mol, reaction energy -0.3 ± 0.6 kcal/mol

* * *

From C=C(F)CBr.S=C1C2C(=S)N12
→ F[C@@]1(CBr)C[C@H]2C(=S)N=C2S1: barrier -1.8 ± 0.8 kcal/mol, reaction energy -60.5 ± 0.8 kcal/mol
→ F/C(=C\Br)C[C@@]1(S)[C@H]2C(=S)N21: barrier 23.6 ± 0.8 kcal/mol, reaction energy -20.1 ± 0.8 kcal/mol  (addition)